Computed barriers for different R in [R]CC(N)=O with ammonia (addition) (gas phase, electronic energies; relative to separate molecules; lowest routes found; machine-learned potential, ±0.6 kcal/mol)

R = methylsulfinyl: CS(=O)CC(N)=O.N → CS(=O)CC(N)(N)O

barrier, reaction energy (kcal/mol)
- aminomethyl  43.0  +5.0
- H  43.4  +3.2
- trifluoromethyl  45.2  +4.5
- methylsulfinyl  45.9  +5.0
- silyl  45.9  +5.3
- 2-hydroxyethyl  46.7  +4.5
- trimethylsilyl  46.8  +6.5